Reactions found by calculation (gas phase, electronic energies; products apart; closed-shell steps only; from a machine-learned potential, ±3 kJ/mol)

reactant: C[CH:3](C)[CH:2](C(=O)NCC(N)=O)[NH2:1]
product: C[C:3](C)=[CH:2]C(=O)NCC(N)=O.[NH3:1]
bonds: broken N1–C2, C3–H4; formed N1–H4
barrier: 306 kJ/mol
reaction energy: 52 kJ/mol

reactant: CC(C)[CH:1](N)[C:2](=O)[NH:3]CC(N)=O
product: CC(C)[CH2:1]N.NC(=O)C[N:3]=[C:2]=O
bonds: broken C1–C2, N3–H4; formed C1–H4
barrier: 387 kJ/mol
reaction energy: 98 kJ/mol

reactant: CC(C)[CH:1](N)[C:2](=O)NCC(=O)[NH2:3]
product: CC(C)[CH2:1]N.O=C1CN[C:2](=O)[NH:3]1
bonds: broken C1–C2, N3–H4; formed C1–H4, C2–N3
barrier: 431 kJ/mol
reaction energy: 33 kJ/mol

reactant: CC(C)C(N)C(=O)N[CH2:1][C:2](=O)[NH2:3]
product: CC(C)C(N)C(=O)N[CH3:1].O=[C:2]=[NH:3]
bonds: broken C1–C2, N3–H4; formed C1–H4
barrier: 438 kJ/mol
reaction energy: 72 kJ/mol

---

reactant: CNC(=O)[CH:2]([NH2:1])[Cl:3]
product: CNC(=O)[CH:2]=[NH:1].[ClH:3]
bonds: broken N1–H4, C2–Cl3; formed Cl3–H4
barrier: 107 kJ/mol
reaction energy: 64 kJ/mol

reactant: C[NH:2]C(C(N)Cl)=[O:1]
product: C/[N:2]=C(\C(N)Cl)[OH:1]
bonds: broken N2–H3; formed O1–H3
barrier: 238 kJ/mol
reaction energy: 65 kJ/mol

reactant: CNC([CH:1](N)Cl)=[O:2]
product: CN/C(=[C:1](\N)Cl)[OH:2]
bonds: broken C1–H3; formed O2–H3
barrier: 284 kJ/mol
reaction energy: 99 kJ/mol

reactant: C[NH:3][C:2](=O)[CH:1](N)Cl
product: C[N:3]=[C:2]=O.N[CH2:1]Cl
bonds: broken C1–C2, N3–H4; formed C1–H4
barrier: 386 kJ/mol
reaction energy: 76 kJ/mol